Calculated barriers (gas phase, no zero-point energy; closed-shell steps only)

Reactions of C[C@H]1C(=O)CN=C[C@@H]1Cl

| product | barrier (kcal/mol) |
|---|---|
| CC1C=CN=CC1=O.Cl | 51 ± 1 |
| C[C@H]1C(O)=CN=C[C@@H]1Cl | 67 ± 1 |
| C[C@@H]1C(Cl)=CN2C[C@@]12O | 71 ± 1 |
| CC1=C(O)CN=CC1Cl | 72 ± 1 |
| C[C@@H]1C=NCC(=O)[C@H]1Cl | 76 ± 1 |
| C/C=C(Cl)/C=N\CC=O | 77 ± 1 |
| C[C@@H]1[C@@H](Cl)C=N[C@H]1C=O | 116 ± 2 |

Reactions of CC(=O)Oc1cc(C(F)F)n[nH]1

| product | barrier (kcal/mol) |
|---|---|
| CC(=O)OC1C=C(C(F)F)N=N1 | 60 ± 1 |
| C=C=O.O=C1CC(C(F)F)=NN1 | 61 ± 1 |
| C=C=O.Oc1cc(C(F)F)n[nH]1 | 65 ± 1 |
| CC(=O)[OH+]c1cc(C(F)F)[n-]n1 | 80 ± 1 |

Reactions of C=C1NOCC(=O)C1=C

| product | barrier (kcal/mol) |
|---|---|
| O=C1CONC2=C1CC2 | 42 ± 1 |
| C=C(C(C)=N)C(=O)C=O | 42 ± 1 |
| C=C1C(=O)CON=C1C | 55 ± 1 |
| C=C1C(=O)CON2CC12 | 73 ± 2 |
| C=C1N2OCC(=O)C12C | 89 ± 2 |

Reactions of C[C@]1(C#N)CCO[C@H]1O

| product | barrier (kcal/mol) |
|---|---|
| CC(C#N)(C=O)CCO | 45 ± 1 |
| CC(=C=N)CCOC=O | 45 ± 1 |
| C=CC(C)(C#N)C(O)O | 85 ± 1 |
| C[C@]12C[C@H](O[C@H]1O)C2=N | 111 ± 1 |